Computed barriers and reaction energies (gas phase, no zero-point energy; relative to separate molecules; from a machine-learned potential, ±0.04 eV)

reactant: C[C:2](C)=NC=[S:3].FC(CCl)C[CH3:1]
product: C[C:2](C)(/N=C\[SH:3])[CH2:1]CC(F)CCl
bonds: broken C1–H4; formed C1–C2, H4–S3
barrier: 1.90 eV
reaction energy: -0.55 eV

reactant: CCC(F)[CH2:1]Cl.C[C:2](C)=NC=[S:3]
product: CC[C@H](F)[C@@H:1](Cl)[C:2](C)(C)/N=C\[SH:3]
bonds: broken C1–H4; formed C1–C2, H4–S3
barrier: 1.94 eV
reaction energy: -0.49 eV

reactant: C[C:2](C)=NC=[S:3].C[CH2:1]C(F)CCl
product: C[C@@H:1]([C@H](F)CCl)[C:2](C)(C)/N=C\[SH:3]
bonds: broken C1–H4; formed C1–C2, H4–S3
barrier: 1.96 eV
reaction energy: -0.42 eV

reactant: CCC(F)[CH2:1]Cl.C[C:2](C)=NC=[S:3]
product: CC[C@@H](F)[C@@H:1](Cl)[S:3]/C=N\[CH:2](C)C
bonds: broken C1–H4; formed C1–S3, H4–C2
barrier: 2.55 eV
reaction energy: -0.53 eV